Isomers, calculated energies in kcal/mol (electronic energies, gas phase; best shapes found; from a machine-learned potential, ±0.6 kcal/mol)

| isomer | energy |
|---|---|
| C=[NH+][B-](C)=N | 0 |
| CB1CNN1 | 16 |
| C[BH-]1CN=[NH+]1 | 38 |
| C=BNNC | 39 |
| C[BH-]1C[NH+]=N1 | 48 |

---

| isomer | energy |
|---|---|
| C[C@](N)(Cl)C1=NCN[C@H]1O | 0 |
| CC(N)(Cl)C1=[N+]([O-])CNC1 | 38 |
| CC(N)(Cl)C1=CNCN1O | 45 |

---

| isomer | energy |
|---|---|
| C[C@H]1CC(=O)S[C@H]1C | 0 |
| CC(S)C1CC(=O)C1 | 29 |
| C[C@H]1S[C@@]2(O)C[C@@H]1C2 | 31 |
| C[C@@H](C=C=O)[C@H](C)S | 32 |
| C[C@H](S)[C@H](C)C=C=O | 32 |
| C[C@H](S)[C@H]1C=C(O)C1 | 43 |

---

| isomer | energy |
|---|---|
| [SiH3]OC1C=CC(Cl)=C1 | 0 |
| [SiH3]O/C=C1\C=C(Cl)C1 | 20 |
| [SiH3]O/C=C1\C=CC1Cl | 22 |
| [SiH3]O[C@H]1[C@@H]2C=C(Cl)[C@@H]21 | 39 |
| [SiH3]O[C@H]1[C@@H]2C=C[C@@]21Cl | 44 |
| [SiH3]O[C]C1C=C(Cl)C1 | 65 |